Loss of ketene, calculated barrier and reaction energy (gas phase, electronic energies; products apart; closed-shell steps only; machine-learned potential, ±0.7 kcal/mol)

barrier, reaction energy in kcal/mol
C#COCC(F)COO | C=C(F)COO.C=C=O | 36.5 | -19.6
C=C(O)C(C)(CN)C(=C)CC | C=C=O.CC/C(C)=C(/C)CN | 48.2 | 19.2
C=C(O)CSCN | C=C=O.[CH2-][SH+]CN | 74.0 | 73.8
CC(=O)NC1COC(=O)C1 | C=C=O.NC1COC(=O)C1 | 77.9 | 41.8